Calculated reaction energies (electronic energies, gas phase; relative to separate molecules; products apart, ions in contact; closed-shell steps only; machine-learned potential)

# S=C1CC2=C(NOCO2)O1

| product | reaction energy (kcal/mol) |
|---|---|
| C=O.N=C1OC(=S)CC1=O | -33.6 ± 0.7 |
| S[C@@]12C[C@@]13OCON=C3O2 | +35.5 ± 0.7 |

* * *

# C=C1[Si@@H](N)CO[C@@]1(C)N

| product | reaction energy (kcal/mol) |
|---|---|
| C=C(C(C)=N)[SiH](N)CO | +1.7 ± 0.6 |
| C=C1[C@](C)(N)O[Si@]1(C)N | -35.0 ± 0.6 |
| C=C([SiH]=N)C(C)(N)OC | +38.2 ± 0.6 |
| C=C[SiH](N)COC(C)=N | +2.8 ± 0.6 |

* * *

# C1=NCNON1.N=C1C(=O)N1S

| product | reaction energy (kcal/mol) |
|---|---|
| C1=[NH+]ONCN1.N=C1C(=O)N1[S-] | -8.4 ± 0.8 |

* * *

# C1COCCPC1

| product | reaction energy (kcal/mol) |
|---|---|
| C=CPCCCO | +10.9 ± 0.5 |
| C=CCPCCO | +10.0 ± 0.5 |
| OCCCP1CC1 | +5.5 ± 0.5 |
| OCCP1CCC1 | +4.1 ± 0.5 |
| CCPCCC=O | -2.5 ± 0.5 |
| C=PCCCOC | +19.4 ± 0.5 |
| CC1CPCCO1 | -8.0 ± 0.5 |
| C=PCCC[OH+][CH2-] | +101.7 ± 0.5 |

* * *

# C=NOC(C)(Cl)OC

| product | reaction energy (kcal/mol) |
|---|---|
| C=NCl.COC(C)=O | -12.7 ± 0.6 |
| C#N.COC(C)(O)Cl | -28.3 ± 0.6 |
| C=C(Cl)OC.CN=O | +37.5 ± 0.6 |
| C=C(Cl)OC.C=NO | +24.6 ± 0.6 |
| C=NOC(=C)Cl.CO | +28.8 ± 0.6 |

* * *

# N[C@@]12COC[C@H]1CPC2=C=O

| product | reaction energy (kcal/mol) |
|---|---|
| N=C1COCC1CPC=C=O | +4.9 ± 0.8 |
| N[C@@]12COC[C@H]1CP=C2C=O | -1.3 ± 0.8 |
| NC1=COCC1CPC#CO | +38.7 ± 0.8 |
| N.O=C=C1PCC2COC=C12 | +10.0 ± 0.8 |
| C=C1CPC(=C=O)C1(N)CO | -0.2 ± 0.8 |
| C=PC(=C=O)C1=CCOC1.N | +22.0 ± 0.8 |
| [CH2-][OH+]CC1CPC(=C=O)C1=N | +74.7 ± 0.8 |
| O=C1N[C@@]23COC[C@H]2CP[C@H]13 | +47.7 ± 0.8 |
| N=C1COCCCPC1=C=O | +3.3 ± 0.8 |

* * *

# COCCC(O)(OC)OC

| product | reaction energy (kcal/mol) |
|---|---|
| CO.COCCC(=O)OC | +1.4 ± 0.4 |
| C=O.CCC(O)(OC)OC | +11.1 ± 0.4 |
| C.COC(O)(CC=O)OC | +0.5 ± 0.4 |
| C.C=COC.COC(=O)O | +2.0 ± 0.4 |

* * *

# C=C/C=N/C=C=O

| product | reaction energy (kcal/mol) |
|---|---|
| O=C1C=NC=CC1 | -22.7 ± 0.5 |
| C=C=CNC=C=O | +25.9 ± 0.5 |
| C=C=C/N=C\C=O | +19.8 ± 0.5 |
| C/C=C/N=C=C=O | +21.9 ± 0.5 |